Partners for CSCOC(C)=O: lowest calculated barriers found (gas phase, no zero-point energy; reactants and products apart; closed-shell steps only; from a machine-learned potential, ±0.8 kcal/mol)

barrier and reaction energy in kcal/mol
silane → CSCOC(C)O[SiH3]   43.4   -24.0
boron trifluoride → CC(=O)F.CSCOB(F)F   24.9   +9.7
hydrogen sulfide → CSCOC(C)(O)S   39.0   +6.1
trimethylphosphine → CC(=O)CP(C)C.CSCO   78.1   +10.1
hydrogen cyanide → C=C(OC=N)OCSC   48.2   +21.6
methylenetrimethylphosphorane → C=C(OCSC)OP(C)(C)(C)C   17.5   +0.2
imidazole → CSCOC(C)(O)n1ccnc1   54.8   +2.0